Calculated reaction path (electronic energies, gas phase; ±0.6 kcal/mol)

C=C1OC1C(=C)C(C)=S → C=C(C(C)=S)C1CC1=O ([1,3] shift of a group)

17
reactant, positions in Å
C -0.62 2.40 -2.01
C -0.93 1.79 -0.89
O -2.03 1.35 -0.22
C -0.68 1.14 0.37
C -0.24 -0.28 0.45
C -1.10 -1.27 0.18
C 1.15 -0.53 0.84
C 1.59 -1.95 1.03
S 2.20 0.72 1.02
H -1.39 2.70 -2.70
H 0.42 2.60 -2.23
H -0.50 1.76 1.24
H -0.81 -2.31 0.24
H -2.11 -1.04 -0.13
H 2.62 -1.97 1.37
H 1.50 -2.50 0.10
H 0.96 -2.45 1.77

17
transition state, 24 kcal/mol above the reactant
C -1.43 1.84 -1.91
C -1.42 1.73 -0.54
O -2.32 1.98 0.33
C -0.33 1.28 0.28
C 0.12 -0.08 0.30
C -0.59 -1.02 -0.39
C 1.33 -0.45 1.09
C 1.70 -1.90 1.15
S 2.23 0.68 1.84
H -2.26 2.30 -2.42
H -0.61 1.41 -2.47
H 0.03 1.97 1.03
H -0.28 -2.05 -0.43
H -1.50 -0.74 -0.89
H 2.59 -2.03 1.75
H 1.89 -2.29 0.14
H 0.88 -2.48 1.57

17
product, -8 kcal/mol relative to the reactant
C -0.58 2.04 -1.07
C -1.84 1.61 -0.45
O -3.03 1.54 -0.52
C -0.62 1.24 0.28
C -0.16 -0.17 0.30
C -1.02 -1.18 0.07
C 1.28 -0.43 0.55
C 1.75 -1.85 0.57
S 2.31 0.80 0.82
H -0.28 3.08 -1.01
H -0.25 1.50 -1.95
H -0.35 1.84 1.14
H -0.70 -2.21 0.04
H -2.07 -0.98 -0.09
H 2.82 -1.88 0.77
H 1.54 -2.34 -0.38
H 1.23 -2.41 1.35

Bond lengths, start to saddle to product (Å; atoms in order): O3–C4 1.48, 2.12, 2.56; C1–C4 2.69, 2.51, 1.58


CN1S[C@@H]2C[C@H]1C=C2S → CN=S.SC1=CCC=C1 (retro-[4+2] cycloaddition)

18
reactant, positions in Å
C -0.12 0.39 2.30
N -0.95 0.18 1.12
S -0.94 1.60 0.09
C -0.39 0.59 -1.35
C -1.17 -0.71 -1.07
C -0.49 -0.97 0.28
C 0.96 -0.80 -0.09
C 1.02 0.16 -1.04
S 2.45 1.00 -1.56
H -0.56 1.19 2.91
H 0.91 0.67 2.06
H -0.12 -0.52 2.89
H -0.57 1.11 -2.28
H -0.93 -1.48 -1.79
H -2.24 -0.55 -0.98
H -0.75 -1.89 0.79
H 1.81 -1.23 0.42
H 2.02 1.29 -2.80

18
transition state, 32 kcal/mol above the reactant
C -0.38 0.67 2.39
N -1.23 0.63 1.19
S -0.81 1.67 0.05
C -0.25 0.27 -1.57
C -1.04 -0.92 -1.11
C -0.18 -1.43 0.01
C 1.07 -0.90 -0.10
C 1.06 0.12 -1.10
S 2.49 1.00 -1.55
H -0.81 1.38 3.10
H 0.65 0.98 2.17
H -0.38 -0.31 2.86
H -0.50 0.83 -2.46
H -1.06 -1.67 -1.91
H -2.06 -0.70 -0.80
H -0.49 -2.20 0.70
H 1.92 -1.14 0.53
H 1.90 1.77 -2.47

18
product, 29 kcal/mol relative to the reactant
C -0.42 0.88 2.51
N -1.35 1.00 1.39
S -0.93 1.95 0.21
C -0.13 0.01 -1.81
C -1.00 -1.03 -1.17
C -0.12 -1.59 -0.09
C 1.08 -0.99 -0.13
C 1.08 0.01 -1.20
S 2.51 0.95 -1.53
H -0.92 1.31 3.39
H 0.53 1.39 2.34
H -0.26 -0.17 2.71
H -0.42 0.61 -2.65
H -1.29 -1.81 -1.89
H -1.92 -0.61 -0.77
H -0.43 -2.36 0.59
H 1.92 -1.18 0.52
H 1.99 1.67 -2.53

Changing bonds at start, saddle and product (Å; atoms numbered as listed): N2–C6 1.50, 2.60, 3.22; S3–C4 1.84, 2.21, 2.91


CC1(O)NB1CF → CC(=O)B(N)CF

14
reactant, positions in Å
C -0.62 -0.62 1.78
C 0.03 0.26 0.76
O 0.91 1.13 1.43
N -0.83 0.87 -0.26
B 0.09 0.02 -0.78
C 0.64 -0.54 -2.13
F 1.68 -1.45 -1.94
H 0.13 -1.26 2.25
H -1.08 -0.01 2.56
H -1.38 -1.25 1.33
H 1.55 1.48 0.80
H -1.60 1.52 -0.25
H -0.15 -1.05 -2.69
H 1.01 0.26 -2.76

14
transition state, 16 kcal/mol above the reactant
C -0.28 -0.77 1.66
C 0.29 0.30 0.80
O 0.93 1.21 1.51
N -0.85 1.37 -0.43
B 0.02 0.37 -0.73
C 0.37 -0.62 -1.91
F 1.07 -1.73 -1.42
H 0.56 -1.37 2.03
H -0.79 -0.34 2.52
H -0.95 -1.41 1.10
H 1.24 1.90 0.92
H -1.72 1.56 -0.91
H -0.52 -0.99 -2.41
H 1.00 -0.15 -2.66

14
product, -40 kcal/mol relative to the reactant
C 0.00 -1.18 1.69
C -0.06 0.22 1.14
O -0.20 1.18 1.88
N -0.07 1.85 -0.77
B 0.03 0.51 -0.45
C 0.17 -0.58 -1.59
F 0.80 -1.74 -1.13
H 0.95 -1.64 1.41
H -0.11 -1.16 2.77
H -0.78 -1.79 1.24
H -0.21 2.52 -0.02
H -0.03 2.24 -1.69
H -0.82 -0.87 -1.96
H 0.74 -0.22 -2.45

Changing bonds at start, saddle and product (Å; atoms numbered as listed): C2–N4 1.47, 1.99, 2.51; O3–H11 0.96, 0.96, 2.33; N4–H11 2.67, 2.54, 1.01